Calculated barriers (gas phase, electronic energies; relative to separate molecules; closed-shell steps only; from a machine-learned potential)

reactant: CNC(=O)N=C=CBr
product: CN=C=O.N#CCBr
barrier: 1.55 ± 0.02 eV

reactant: CNC(=O)N=C=CBr
product: CN/C(O)=N/C#CBr
barrier: 1.86 ± 0.02 eV

reactant: CNC(=O)N=C=CBr
product: C/N=C(/O)N=C=CBr
barrier: 2.19 ± 0.02 eV

reactant: CNC(=O)N=C=CBr
product: CN=C=O.N=C=CBr
barrier: 2.24 ± 0.02 eV


reactant: NOCC[SiH2]CCO
product: C=C[SiH2]CCO.NO
barrier: 2.85 ± 0.03 eV

reactant: NOCC[SiH2]CCO
product: C=C[SiH2]CCON.O
barrier: 2.89 ± 0.02 eV

reactant: NOCC[SiH2]CCO
product: C=O.C[SiH2]CCON
barrier: 3.82 ± 0.02 eV


reactant: C/N=C/C1NS1
product: C/N=C/C=[NH+]/[S-]
barrier: 1.12 ± 0.09 eV

reactant: C/N=C/C1NS1
product: C/N=C/C(=N)S
barrier: 2.06 ± 0.09 eV

reactant: C/N=C/C1NS1
product: C/N=C/SC=N
barrier: 2.23 ± 0.09 eV


reactant: C[C@@H]1CC2=CC[C@H](C1)N2
product: C=C[C-]1CC(C)CC=[NH+]1
barrier: 1.72 ± 0.03 eV

reactant: C[C@@H]1CC2=CC[C@H](C1)N2
product: C=CCC1CCC(=C)N1
barrier: 1.95 ± 0.03 eV

reactant: C[C@@H]1CC2=CC[C@H](C1)N2
product: C[C@@H]1C=C2[CH-]C[C@H](C1)[NH2+]2
barrier: 3.27 ± 0.03 eV

reactant: C[C@@H]1CC2=CC[C@H](C1)N2
product: C[C@@H]1CC2=N[C@H](CC2)C1
barrier: 3.45 ± 0.09 eV


reactant: C=[O+]Cc1ccc(OC)cc1
product: COC1=CC2COCC2=C[CH+]1
barrier: 0.75 ± 0.02 eV


reactant: C=C1CNC(N)(CO)C1
product: C=C(C)CNC(=N)CO
barrier: 2.46 ± 0.03 eV

reactant: C=C1CNC(N)(CO)C1
product: C=C(CN)CC(=N)CO
barrier: 2.46 ± 0.03 eV

reactant: C=C1CNC(N)(CO)C1
product: C[C@@]12CN[C@@](N)(CO1)C2
barrier: 2.80 ± 0.03 eV

reactant: C=C1CNC(N)(CO)C1
product: C[C@@]12CN1[C@](N)(CO)C2
barrier: 3.93 ± 0.03 eV

reactant: C=C1CNC(N)(CO)C1
product: C=C1CNC(N)C1.C=O
barrier: 4.45 ± 0.03 eV


reactant: CC(=N)C=C=O.O=c1[nH]c(F)ns1
product: C/C(N)=C/C(=O)Oc1nc(F)ns1
barrier: -0.16 ± 0.04 eV

reactant: CC(=N)C=C=O.O=c1[nH]c(F)ns1
product: C=C(C=C=O)NC1(F)NSC(=O)N1
barrier: 1.58 ± 0.04 eV


reactant: C=C1NC1SC.CC(=S)C(C)=S
product: CS[C@@H]1N=C1CS[C@@H](C)C(C)=S
barrier: 0.54 ± 0.04 eV

reactant: C=C1NC1SC.CC(=S)C(C)=S
product: CS[C@@H]1N=C1C[C@](C)(S)C(C)=S
barrier: 0.63 ± 0.04 eV

reactant: C=C1NC1SC.CC(=S)C(C)=S
product: CSC1=C(CC(C)(S)C(C)=S)N1
barrier: 1.40 ± 0.04 eV


reactant: C=C(C)C(Br)/C=C/O
product: Br.C=C(C)/C=C/C=O
barrier: 1.49 ± 0.03 eV

reactant: C=C(C)C(Br)/C=C/O
product: CC1(C)[C@H](Br)[C@@H]1C=O
barrier: 2.57 ± 0.02 eV

reactant: C=C(C)C(Br)/C=C/O
product: C=C(C)C(Br)CC=O
barrier: 2.69 ± 0.02 eV

reactant: C=C(C)C(Br)/C=C/O
product: C[C@@H]1C[C@H](O)C=C1Br
barrier: 3.22 ± 0.03 eV

reactant: C=C(C)C(Br)/C=C/O
product: C=C(C)[C@@]1(Br)C[C@H]1O
barrier: 3.35 ± 0.09 eV

reactant: C=C(C)C(Br)/C=C/O
product: C#CC.OC/C=C\Br
barrier: 3.48 ± 0.03 eV


reactant: C#CC1=NOC2CN12
product: C#CC1=NC(=C)ON1
barrier: 3.40 ± 0.09 eV

reactant: C#CC1=NOC2CN12
product: C#C[C-]1NOC2=[N+]1C2
barrier: 4.25 ± 0.03 eV


reactant: CCPC(C)Cl
product: CC=[PH](Cl)CC
barrier: 2.03 ± 0.02 eV

reactant: CCPC(C)Cl
product: C/C=P\CC.Cl
barrier: 2.20 ± 0.02 eV

reactant: CCPC(C)Cl
product: C=CPCC.Cl
barrier: 2.27 ± 0.02 eV

reactant: CCPC(C)Cl
product: C[C@@H]1P[C@@H]1C.Cl
barrier: 2.93 ± 0.02 eV

reactant: CCPC(C)Cl
product: C.C=PC(C)Cl
barrier: 3.93 ± 0.09 eV

reactant: CCPC(C)Cl
product: CC=P.CCCl
barrier: 3.94 ± 0.09 eV


reactant: CC#COCC(C)Cl
product: C=C(C)Cl.CC=C=O
barrier: 1.62 ± 0.02 eV

reactant: CC#COCC(C)Cl
product: CC#COC(C)CCl
barrier: 2.41 ± 0.02 eV

reactant: CC#COCC(C)Cl
product: C=CCOC#CC.Cl
barrier: 2.65 ± 0.02 eV

reactant: CC#COCC(C)Cl
product: CC#CO/C=C/C.Cl
barrier: 2.71 ± 0.03 eV

reactant: CC#COCC(C)Cl
product: C[C@@H]1[C]OC[C@H](Cl)C1
barrier: 2.91 ± 0.09 eV